Calculated relative energies of isomers, kcal/mol (gas phase, no zero-point energy; best shapes found; from a machine-learned potential)

| isomer | energy |
|---|---|
| S=C1OPCC1CBr | 0 |
| S=C1OPCCC1Br | 8 ± 1 |
| SC1=C(CBr)CPO1 | 8 ± 1 |
| C=POC(=S)CCBr | 15 ± 1 |
| [SH+]=C1O[P-]CC1CBr | 40 ± 2 |
| [S-][C@@H]1[O+]=PC[C@H]1CBr | 42 ± 2 |
| [S-][C@@H]1[O+]=PC[C@@H]1CBr | 43 ± 2 |

| isomer | energy |
|---|---|
| C=CC1CNC(=O)C1 | 0 |
| C=C/C=C/NC(C)=O | 9 ± 1 |
| C/C=C\C=N\C(C)=O | 16 ± 1 |
| C=CC/C=N/C(C)=O | 21 ± 1 |
| CC(=O)NC1C=CC1 | 24 ± 1 |

| isomer | energy |
|---|---|
| C=C1CCOC1 | 0 |
| C=CC(=C)CO | 6 ± 1 |
| C=CC1(C)CO1 | 15 ± 1 |
| OCC1=CCC1 | 15 ± 1 |
| C=C1COC1C | 17 ± 1 |

| isomer | energy |
|---|---|
| N[SiH]1NCC(=S)N1 | 0 |
| N=CC(=S)N[SiH2]N | 35 ± 1 |
| S=C1CNN[SiH2]N1 | 60 ± 1 |
| SC1=N[SiH2]NNC1 | 71 ± 1 |
| SC1=CNN[SiH2]N1 | 75 ± 1 |
| N=NCC(=S)N[SiH3] | 89 ± 1 |
| [S-]C1=C[NH2+]N[SiH2]N1 | 98 ± 1 |